Loss of acetic acid: 4 computed examples (electronic energies, gas phase; relative to the pair in contact; products in contact; closed-shell steps only; machine-learned potential, ±0.7 kcal/mol)

(barrier, reaction energy; kcal/mol)
CC(=N)[N+](=O)[O-].CC(=O)[O-]>>CC#N.CC(=O)O.O=N[O-]  8  -9
CC(=N)OC(F)(F)F.CC(=O)[O-]>>CC#N.CC(=O)O.[O-]C(F)(F)F  9  -18
CC(=N)OC(C)=O.CC(=O)[O-]>>CC#N.CC(=O)O.CC(=O)[O-]  10  -11
CC(=N)CC(=O)O.[Cl-]>>C=C=N.CC(=O)O.[Cl-]  74  18